Computed barriers for different R in [R]C1CN=NN1 (loss of nitrogen) (electronic energies, gas phase; closed-shell steps only; lowest routes found; machine-learned potential, ±0.6 kcal/mol)

R = phenyl: c1ccc(C2CN=NN2)cc1 → CC(=N)c1ccccc1.N#N

barrier, kcal/mol
FCC1CN=NN1 → CC(=N)CF.N#N: 37.2
O=CC1CN=NN1 → CC(=N)C=O.N#N: 38.1
C1CC(C2CN=NN2)C1 → CC(=N)C1CCC1.N#N: 38.1
C#CC1CN=NN1 → C#CC(C)=N.N#N: 38.4
ClC1CN=NN1 → CC(=N)Cl.N#N: 39.0
O=C(O)C1CN=NN1 → CC(=N)C(=O)O.N#N: 39.1
CC(C)C1CN=NN1 → CC(=N)C(C)C.N#N: 39.5
c1ccc(C2CN=NN2)cc1 → CC(=N)c1ccccc1.N#N: 39.5
FC1CN=NN1 → CC(=N)F.N#N: 39.8
CC(C)(C)C1CN=NN1 → CC(=N)C(C)(C)C.N#N: 40.4
COCC1CN=NN1 → COCC(C)=N.N#N: 41.7